Lowest calculated barriers found (electronic energies, gas phase; products apart; ±0.6 kcal/mol)

reactant: FC1=C=C([SiH3])CCC1Br
product: C=C.F/C(C#C[SiH3])=C/Br
barrier: 47.2 kcal/mol
reaction energy: 15.6 kcal/mol

reactant: FC1=C=C([SiH3])CCC1Br
product: C=C[C@@H](Br)[C@@H](F)C#C[SiH3]
barrier: 60.0 kcal/mol
reaction energy: -10.8 kcal/mol

reactant: FC1=C=C([SiH3])CCC1Br
product: F[C@@H]1C2=C(CC[C@H]1Br)[SiH2]2
barrier: 60.9 kcal/mol
reaction energy: -28.0 kcal/mol

reactant: FC1=C=C([SiH3])CCC1Br
product: F.[SiH3]C1=C=C=C(Br)CC1
barrier: 77.0 kcal/mol
reaction energy: 33.7 kcal/mol